Easiest reactions found, calculated (gas phase, no zero-point energy; reactants and products apart; closed-shell steps only; machine-learned potential)

**CC#CC1CSCS1**
→ CC=C=CCSC=S: barrier 49.2 ± 0.6 kcal/mol, ΔE 10.0 ± 0.6 kcal/mol
→ [CH2-][S+]1CC(C#CC)S1: barrier 68.3 ± 2.1 kcal/mol, ΔE 44.1 ± 0.6 kcal/mol
**CC1=CC1SN.CC1=NCN=C1**
→ C[C@H]1[C@H](SN)[C@@H]1[C@@]1(C)C=NC=N1: barrier 23.4 ± 0.8 kcal/mol, ΔE -42.7 ± 0.8 kcal/mol
→ C=C1CC1SN.CC1=NCN=C1: barrier 44.2 ± 2.2 kcal/mol, ΔE -10.1 ± 0.8 kcal/mol
**CC(=N)/C=C\F.NC1=CNO1**
→ C[C@H](/C=C\F)N[C@@]1(N)C=NO1: barrier 35.3 ± 0.8 kcal/mol, ΔE -28.2 ± 0.8 kcal/mol
**CC/N=C(\O)Cl.N1=C(C2=NN2)N1**
→ CCNC(O)(Cl)N1N=C1C1=NN1: barrier 17.8 ± 0.9 kcal/mol, ΔE -18.2 ± 0.8 kcal/mol
**CB[C@H]1C[C@@H]2O[C@H](C)[C@H]1[C@H]2O**
→ CB[C@@H]1C[C@@H](C)O[C@H](C=O)C1: barrier 86.9 ± 0.8 kcal/mol, ΔE 1.8 ± 0.8 kcal/mol
→ CB[C@H]1CCO[C@H](C)[C@H]1C=O: barrier 90.8 ± 0.8 kcal/mol, ΔE 2.1 ± 0.8 kcal/mol
**C=C=C1OC(=O)C(=O)C1CC**
→ C=C.C=CC1=CC(=O)C(=O)O1: barrier 52.1 ± 0.4 kcal/mol, ΔE 4.3 ± 0.4 kcal/mol
→ C=C=COC(=O)C(=O)/C=C/C: barrier 112.7 ± 0.5 kcal/mol, ΔE 15.0 ± 0.4 kcal/mol
**C=C(C)P(C)F.NC1=C(O)CO1**
→ CP(F)C(C)(C)C1(N)OCC1=O: barrier 15.4 ± 0.9 kcal/mol, ΔE -43.7 ± 0.8 kcal/mol
→ C[C@H](C[C@]1(O)COC1=N)P(C)F: barrier 23.1 ± 0.8 kcal/mol, ΔE -44.7 ± 0.8 kcal/mol
**C[C@H]1C[C@@](C)([C@H](C)P)O1**
→ C=C(C)C(C)P.CC=O: barrier 56.0 ± 0.6 kcal/mol, ΔE 10.2 ± 0.6 kcal/mol
→ C=CC.CC(=O)C(C)P: barrier 61.4 ± 0.6 kcal/mol, ΔE 5.3 ± 0.6 kcal/mol
→ C=CC[C@](C)(O)[C@H](C)P: barrier 63.5 ± 0.6 kcal/mol, ΔE -1.9 ± 0.6 kcal/mol
→ C/C(P)=C(\C)OC(C)C: barrier 92.0 ± 0.6 kcal/mol, ΔE -1.3 ± 0.6 kcal/mol
→ C[C@H]1[CH-][C@@](C)([C@H](C)P)[OH+]1: barrier 95.3 ± 0.6 kcal/mol, ΔE 81.5 ± 0.7 kcal/mol